[R]CC(=O)C=C(O)C1CC1 ([1,5] hydrogen shift): computed barriers against R (electronic energies, gas phase; lowest routes found; ±0.02 eV)

R = propynyl: CC#CCC(=O)/C=C(\O)C1CC1 → CC#CC/C(O)=C/C(=O)C1CC1

| R | barrier (eV) | reaction energy (eV) |
|---|---|---|
| H | 0.10 | -0.15 |
| propynyl | 0.10 | -0.12 |
| formyl | 0.11 | -0.11 |
| silyl | 0.14 | -0.10 |
| mercapto | 0.16 | -0.12 |
| hydroxy | 0.20 | 0.08 |